Lowest calculated barriers found (gas phase, electronic energies; reactants and products apart; closed-shell steps only)

{"reactant": "C=C1OC[C@@H]2[C@H](C)[C@]12Cl", "reactions_ev": [{"product": "C=CC1COC(C)=C1Cl", "barrier": 2.18, "reaction_energy": -0.23, "error": 0.03}, {"product": "CC1=C(Cl)C(C)C=CO1", "barrier": 4.2, "reaction_energy": -0.67, "error": 0.03}]}

{"reactant": "C[C@@H]1NCOC[C@@H]1Cl", "reactions_ev": [{"product": "C=N[C@@H](C)[C@@H](Cl)CO", "barrier": 2.97, "reaction_energy": 0.48, "error": 0.03}]}

{"reactant": "CO/N=C(\\C)PF", "reactions_ev": [{"product": "CON/C(C)=P/F", "barrier": 1.69, "reaction_energy": 0.25, "error": 0.02, "type": "[1,3] hydrogen shift"}, {"product": "C[C]N(OC)PF", "barrier": 2.08, "reaction_energy": 1.64, "error": 0.02, "type": "[1,2] shift of a group"}]}

{"reactant": "CCB1CO1.NP1CC1", "reactions_ev": [{"product": "CCB(O)CNP1CC1", "barrier": 1.33, "reaction_energy": -1.9, "error": 0.03}, {"product": "CCB(O)CP1(=N)CC1", "barrier": 1.4, "reaction_energy": -1.84, "error": 0.03}, {"product": "CCB(O)CCCP=N", "barrier": 1.66, "reaction_energy": -2.19, "error": 0.03}]}

{"reactant": "C=NC(C)(CN=O)C(=C)C", "reactions_ev": [{"product": "C=NOC/N=C(/C)C(=C)C", "barrier": 1.27, "reaction_energy": -0.57, "error": 0.03, "type": "[3,3] sigmatropic shift"}, {"product": "C=NOC/C(C)=C(/C)N=C", "barrier": 1.49, "reaction_energy": -0.41, "error": 0.03, "type": "[3,3] sigmatropic shift"}, {"product": "C=C(C)C1(C)C=NOCN1", "barrier": 1.85, "reaction_energy": -1.22, "error": 0.03}, {"product": "C=NC(C)(/C=N/O)C(=C)C", "barrier": 2.61, "reaction_energy": -0.71, "error": 0.03, "type": "[1,3] hydrogen shift"}, {"product": "C=C1CCNC1(C)CN=O", "barrier": 2.71, "reaction_energy": -0.69, "error": 0.09}, {"product": "C=C(C)C(=C)CN=O.C=N", "barrier": 2.9, "reaction_energy": 0.71, "error": 0.03}, {"product": "C#CC.C=[NH+][C-](C)CN=O", "barrier": 3.57, "reaction_energy": 2.55, "error": 0.03}]}

{"reactant": "C=CCC[Se](C)=O", "reactions_ev": [{"product": "C=CC=C.C[Se]O", "barrier": 1.02, "reaction_energy": -0.08, "error": 0.02, "type": "loss of butadiene"}]}